Calculated reactions and barriers (electronic energies, gas phase; ±0.6 kcal/mol)

N=C1BC[NH:1]C[C:2]1=[S:3] → N=C1BC[N:1]2C[C:2]12[SH:3] (rearrangement): broken N1–H4; formed N1–C2, S3–H4; barrier 46.3 kcal/mol; ΔE 14.3 kcal/mol

N=C1BCN[CH2:1]C1=[S:2] → N=C1BCN[CH:1]=C1[SH:2] ([1,3] hydrogen shift): broken C1–H3; formed S2–H3; barrier 54.3 kcal/mol; ΔE -13.3 kcal/mol